Computed activation energies (gas phase, no zero-point energy; closed-shell steps only)

reaction, barrier (kJ/mol)
CN(C)CCC(Cl)Br -> Br.CN(C)C/C=C/Cl | 233 ± 2
CN(C)CCC(Cl)Br -> Br.CN(C)C/C=C\Cl | 233 ± 2
FC(F)CCCBr -> Br.C=CCC(F)F | 249 ± 2
FC(F)CCCBr -> F.F/C=C/CCBr | 289 ± 2
FC(F)CCCBr -> F.F/C=C\CCBr | 291 ± 2
FC(F)CCCBr -> FCC(F)CCBr | 441 ± 2
FC(F)CCCBr -> C=CF.FCCBr | 463 ± 2
CCC([SiH3])Br -> CCC[SiH2]Br | 208 ± 2
CCC([SiH3])Br -> Br.C/C=C/[SiH3] | 221 ± 2
CCC([SiH3])Br -> Br.C/C=C\[SiH3] | 222 ± 2
CCC([SiH3])Br -> CC([SiH3])CBr | 284 ± 2
CCC([SiH3])Br -> BrC1CC[SiH2]1.[H][H] | 355 ± 1
CP(C)CCC(Br)C1CC1 -> CP(C)CC/C=C\CCBr | 242 ± 3